Computed reactions, easiest found (gas phase, electronic energies; products apart; closed-shell steps only; machine-learned potential, ±3 kJ/mol)

product, reaction energy, barrier (kJ/mol)

CC(C)[C@H](C)[C@@H](N)CO
C=O.CC(C)C(C)CN	84	387